[2+2] cycloaddition, calculated reaction energy (electronic energies, gas phase; relative to separate molecules; ±0.04 eV)

(reaction energy; eV)
ClC1=C=NCN1.N=NC12N=S1N2>>ClC12NCN=C1NN2C12N=S1N2  -2.19
C1=CCOCN=1.C=CNP>>PN[C@H]1C[C@@H]2COCN=C21  -2.31
C/C=C/OPO.C=C=CC(=S)Br>>C[C@H]1C/C(=C/C(=S)Br)[C@@H]1OPO  -1.39
CC(C)N1C=CS1.S=C1C=CPC1>>CC(C)N1S[C@H]2[C@@H]3PCC(=S)[C@@H]3[C@H]21  -0.77
CN=C=C(C)O.N#CN(Br)CF>>C/N=C1\C(N(Br)CF)=NC1(C)O  -1.33
CC(C)N1C=CS1.S=C1C=CPC1>>CC(C)N1S[C@H]2[C@H]3PCC(=S)[C@H]3[C@H]21  -0.73